Calculated relative energies of isomers, kcal/mol (electronic energies, gas phase; best shapes found; ±0.5 kcal/mol)

isomer,energy
CC1=C=C(F)SN1,0.0
C/C(C#CF)=N/S,14.5
C/C(C#CF)=[NH+]/[S-],20.9
CC(=C=CF)N=S,28.4